Easiest computed reactions found for BrCBr, by partner (gas phase, no zero-point energy; reactants and products apart; closed-shell steps only)

barrier and reaction energy in kcal/mol
hydroxyborane → OBC(Br)Br.[H][H]   42.4 ± 0.3   -1.1 ± 0.3
acetic acid → CC(O)(Br)OCBr   61.0 ± 0.6   6.5 ± 0.5
hydrazine → Br.NNCBr   46.6 ± 0.4   -9.8 ± 0.4
ethanol → Br.CCOCBr   51.6 ± 0.4   -3.0 ± 0.4
boron trifluoride → FB(F)Br.FCBr   57.5 ± 0.5   24.2 ± 0.5
silane → CBr.[SiH3]Br   66.5 ± 2.0   -38.2 ± 0.3